Lowest calculated barriers found (gas phase, electronic energies; products apart; closed-shell steps only; from a machine-learned potential)

reaction, barrier, reaction energy (kcal/mol)
CNC1(N)CN1 >> C/N=C(\N)CN  28.3 ± 0.4  -24.7 ± 0.4
CNC1(N)CN1 >> CNC(=N)CN  31.6 ± 0.4  -25.0 ± 0.4
CNC1(N)CN1 >> CNC(=N)NC  42.2 ± 0.4  -26.0 ± 0.4
CNC1(N)CN1 >> CN.N=C1CN1  55.6 ± 0.5  27.1 ± 0.4
CNC1(N)CN1 >> CN.NC1=NC1  55.6 ± 0.5  21.5 ± 0.4
C#C/C(O)=C(\C)N >> C=C=C(O)C(=C)N  47.7 ± 0.5  3.9 ± 0.5
C#C/C(O)=C(\C)N >> C=C=C([O-])C(C)=[NH2+]  66.2 ± 2.1  13.0 ± 0.5
C#C/C(O)=C(\C)N >> C=C=C(O)C(C)=N  80.5 ± 0.5  -1.5 ± 0.5
C#C/C(O)=C(\C)N >> C#CC(O)C(C)=N  82.5 ± 0.5  3.7 ± 0.5
C#C/C(O)=C(\C)N >> C=C1CC(N)=C1O  92.8 ± 2.1  -5.3 ± 0.5
CNC(C)=C=C(C)OC >> C/N=C(C)/C=C(\C)OC  44.6 ± 0.6  -15.8 ± 0.6
CNC(C)=C=C(C)OC >> CC#C/C(C)=N/C.CO  47.1 ± 0.6  18.2 ± 0.6
CNC(C)=C=C(C)OC >> C/N=C(C)/C=C(/C)OC  50.0 ± 0.6  -12.8 ± 0.6
CNC(C)=C=C(C)OC >> C=O.CC#CC(C)NC  53.0 ± 0.6  19.2 ± 0.6
CNC(C)=C=C(C)OC >> C=C(/[C-]=C(/C)[NH2+]C)OC  57.6 ± 0.6  51.7 ± 0.6
CNC(C)=C=C(C)OC >> CN/C(C)=C(\C)C(C)=O  64.6 ± 0.6  -35.0 ± 0.6
CNC(C)=C=C(C)OC >> C=C=C=C(C)NC.CO  73.1 ± 0.6  27.1 ± 0.6
CNC(C)=C=C(C)OC >> C.C/N=C(\C)C#COC  86.3 ± 0.6  31.1 ± 0.6
CB1CN(N)C(=O)ON1 >> C[B-]1=CN([NH3+])C(=O)ON1  65.3 ± 0.6  58.7 ± 0.6
CB1CN(N)C(=O)ON1 >> C[B-]1=NOC(O)=[N+](N)C1  74.8 ± 0.6  36.4 ± 0.7
CB1CN(N)C(=O)ON1 >> CB(CN(N)C=O)N=O  89.2 ± 0.7  55.1 ± 2.1
CB1CN(N)C(=O)ON1 >> CB(CN=N)NO[C]O  90.0 ± 0.6  65.0 ± 0.6
CN1OCSC1(O)Cl >> CN1OCSC1=O.Cl  8.1 ± 0.6  -10.3 ± 0.6
CN1OCSC1(O)Cl >> CN(OCS)C(=O)Cl  26.3 ± 0.6  -9.0 ± 0.6
NCCC(=O)OP(=O)(O)O >> O=C1CCN1.O=P(O)(O)O  26.0 ± 0.7  18.6 ± 0.7
NCCC(=O)OP(=O)(O)O >> O=P(O)(O)OC1(O)CCN1  50.3 ± 0.7  19.5 ± 0.7
NCCC(=O)OP(=O)(O)O >> NCCC(=O)OP(=O)([O-])[OH2+]  52.5 ± 0.7  31.9 ± 0.7
NCCC(=O)OP(=O)(O)O >> NC1CC(=O)OP1(O)(O)O  74.0 ± 0.7  28.6 ± 0.7
NCCC(=O)OP(=O)(O)O >> NC/C=C(\O)OP(=O)(O)O  81.7 ± 0.7  25.0 ± 0.7